Computed activation energies (electronic energies, gas phase; ±0.6 kcal/mol)

Reactions of CC(C)=C(F)C#CCS

| product | barrier (kcal/mol) | kind |
|---|---|---|
| C=C(C)C(F)=C=CCS | 49.0 | [1,5] hydrogen shift |
| CC(C)=C(F)/C=C/C=S | 70.5 |  |